Calculated reaction path (electronic energies, gas phase; from a machine-learned potential, ±0.6 kcal/mol)

CS[C@@H]1ON[C@H]2[C@@H](C)[C@H]21 → CS/C=C/C(C)/C=[NH+]/[O-]

20
reactant, positions in Å
C -0.5 2.4 -2.1
S 0.1 0.7 -2.4
C 0.5 0.3 -0.7
O 1.4 -0.8 -0.7
N 0.5 -2.0 -0.6
C -0.7 -1.6 0.1
C -0.5 -0.8 1.4
C 0.8 -0.8 2.2
C -0.7 -0.1 0.1
H -1.4 2.5 -1.5
H 0.3 3.0 -1.7
H -0.8 2.9 -3.1
H 1.1 1.1 -0.3
H 1.1 -2.6 -0.0
H -1.5 -2.2 -0.0
H -1.4 -0.8 2.0
H 0.8 -1.6 2.9
H 1.7 -0.8 1.6
H 0.8 0.1 2.8
H -1.6 0.5 -0.1

20
transition state, 40.2 kcal/mol above the reactant
C -0.4 2.8 -1.6
S 0.2 1.2 -2.3
C 0.4 0.3 -0.9
O 0.8 -1.8 -1.6
N 0.6 -2.2 -0.4
C -0.6 -1.9 0.2
C -0.6 -0.8 1.2
C 0.6 -0.6 2.1
C -0.6 -0.1 -0.1
H -1.3 2.6 -1.1
H 0.4 3.2 -0.9
H -0.5 3.5 -2.4
H 1.4 0.2 -0.6
H 1.4 -2.2 0.2
H -1.5 -2.2 -0.3
H -1.5 -0.8 1.8
H 0.7 -1.4 2.9
H 1.6 -0.6 1.6
H 0.6 0.3 2.7
H -1.6 0.2 -0.4

20
product, -0.2 kcal/mol relative to the reactant
C -0.1 3.8 -0.8
S -0.4 2.3 -1.7
C -0.1 1.1 -0.5
O 0.8 -4.2 -0.9
N 0.6 -3.2 -0.2
C -0.4 -2.4 -0.3
C -0.5 -1.1 0.6
C 0.7 -0.9 1.4
C -0.8 0.0 -0.4
H -0.9 4.0 -0.0
H 0.9 3.8 -0.3
H -0.2 4.7 -1.5
H 0.8 1.3 0.1
H 1.4 -2.9 0.4
H -1.2 -2.7 -0.9
H -1.4 -1.3 1.2
H 0.8 -1.7 2.1
H 1.6 -0.7 0.9
H 0.5 0.0 2.0
H -1.7 -0.1 -1.0

Bond lengths, start to saddle to product (Å; atoms in order): C3–O4 1.40, 2.21, 5.45; C6–C9 1.50, 1.82, 2.44


C=CCNC(C)(N)SC → C=CCNC(C)=N.CS (loss of methanethiol)

23
reactant, positions in Å
C -0.5 0.7 3.8
C 0.4 0.1 3.0
C -0.0 -0.3 1.6
N 0.8 0.3 0.6
C 0.5 0.1 -0.8
C 0.5 -1.4 -1.1
N 1.6 0.7 -1.5
S -1.1 0.8 -1.1
C -1.4 0.4 -2.8
H -0.1 1.0 4.8
H -1.5 0.9 3.6
H 1.4 -0.0 3.3
H -1.1 -0.2 1.5
H 0.1 -1.4 1.6
H 0.8 1.3 0.8
H 1.4 -1.9 -0.7
H 0.4 -1.6 -2.1
H -0.3 -1.9 -0.6
H 1.4 0.5 -2.5
H 1.6 1.7 -1.4
H -0.6 0.7 -3.5
H -2.3 0.9 -3.1
H -1.6 -0.7 -3.0

23
transition state, 25.1 kcal/mol above the reactant
C -0.5 0.8 3.3
C 0.6 0.2 2.8
C 0.5 -0.7 1.6
N 1.1 0.0 0.5
C 1.0 -0.5 -0.8
C 0.8 -1.9 -1.0
N 1.3 0.3 -1.8
S -1.5 0.9 -0.6
C -2.0 1.4 -2.3
H -0.4 1.4 4.2
H -1.4 0.8 2.8
H 1.5 0.2 3.3
H -0.6 -0.9 1.3
H 1.0 -1.6 1.7
H 0.9 1.0 0.5
H 1.6 -2.5 -0.4
H 0.9 -2.2 -2.0
H -0.1 -2.2 -0.6
H 1.1 -0.0 -2.7
H 1.0 1.3 -1.7
H -1.2 1.2 -3.0
H -2.2 2.5 -2.3
H -2.9 0.9 -2.6

23
product, 0.7 kcal/mol relative to the reactant
C -1.3 0.2 3.2
C -0.2 -0.2 2.5
C -0.2 -1.0 1.3
N 0.5 -0.3 0.2
C 1.0 -0.9 -0.9
C 1.1 -2.4 -0.9
N 1.2 -0.1 -1.9
S 0.5 3.1 -0.9
C -1.0 2.8 -1.8
H -1.2 0.7 4.1
H -2.3 -0.1 2.8
H 0.8 0.0 2.9
H -1.2 -1.2 1.0
H 0.3 -2.0 1.4
H 0.3 0.7 0.2
H 1.8 -2.7 -0.1
H 1.5 -2.7 -1.9
H 0.2 -2.9 -0.8
H 1.6 -0.6 -2.7
H 1.2 2.1 -1.4
H -0.9 3.1 -2.8
H -1.8 3.3 -1.3
H -1.3 1.7 -1.8

Bond lengths, start to saddle to product (Å; atoms in order): C5–S8 1.88, 2.87, 3.97; N7–H20 1.01, 1.01, 2.24; S8–H20 2.89, 2.80, 1.34


CC(=S)SC1=CCCC1 → C[C@@]1(S)S[C@]12C=CCC2

19
reactant, positions in Å
C 0.3 -2.6 2.7
C 0.3 -1.8 1.4
S 0.8 -2.4 -0.1
S -0.4 -0.2 1.7
C -0.3 0.6 0.1
C -1.4 0.9 -0.6
C -1.0 1.7 -1.8
C 0.5 1.4 -1.9
C 0.9 1.1 -0.5
H -0.1 -2.1 3.5
H -0.3 -3.5 2.5
H 1.4 -2.9 2.8
H -2.4 0.7 -0.3
H -1.3 2.8 -1.7
H -1.6 1.4 -2.7
H 1.0 2.3 -2.3
H 0.7 0.6 -2.5
H 1.7 0.3 -0.5
H 1.3 2.0 0.1

19
transition state, 55.0 kcal/mol above the reactant
C 1.0 -1.7 1.2
C -0.4 -1.3 0.8
S -1.0 -2.1 -0.6
S -1.3 -0.5 2.1
C -0.7 0.5 0.7
C -1.6 0.8 -0.3
C -0.8 0.8 -1.5
C 0.6 1.1 -1.1
C 0.6 1.2 0.5
H 1.4 -1.0 2.0
H 1.0 -2.7 1.6
H 1.7 -1.7 0.4
H -2.6 0.6 -0.3
H -1.2 1.1 -2.5
H -0.9 -0.5 -1.6
H 1.0 2.1 -1.5
H 1.3 0.4 -1.4
H 1.4 0.7 0.9
H 0.5 2.2 0.8

19
product, 4.7 kcal/mol relative to the reactant
C 0.8 -1.8 1.3
C -0.4 -1.3 0.8
S -1.5 -2.5 0.0
S -1.4 -0.1 1.8
C -0.4 0.1 0.2
C -1.3 0.5 -1.0
C -0.8 1.7 -1.5
C 0.4 2.2 -0.8
C 0.8 1.0 0.1
H 1.4 -1.0 1.8
H 0.6 -2.6 2.0
H 1.5 -2.2 0.5
H -2.1 0.0 -1.3
H -1.2 2.2 -2.3
H -0.6 -3.0 -0.8
H 0.2 3.0 -0.2
H 1.3 2.5 -1.4
H 1.6 0.4 -0.4
H 1.2 1.3 1.1

Bond lengths, start to saddle to product (Å; atoms in order): C7–H15 1.09, 1.29, 4.73; C2–C5 2.74, 1.83, 1.49; S3–H15 5.11, 1.81, 1.34